Calculated reactions (electronic energies, gas phase; relative to separate molecules; from a machine-learned potential, ±0.7 kcal/mol)

O/C=C\CF.c1ccoc1

| product | barrier (kcal/mol) | kind |
|---|---|---|
| O=C[C@@H](CF)[C@@H]1CC=CO1 | 39.0 | addition |
| O[C@@H](/C=C\F)[C@H]1C=COC1 | 47.7 | addition |

CC#C/C=C/O.c1ccoc1

| product | barrier (kcal/mol) | kind |
|---|---|---|
| CC#C[C@@H]1[C@@H](O)[C@@H]2C=C[C@H]1O2 | 26.9 | [4+2] cycloaddition |
| CC#C[C@@H](C=O)[C@@H]1CC=CO1 | 33.5 | addition |
| CC1=C=C[C@@H](O)[C@@H]2C=CO[C@H]12 | 33.9 | [4+2] cycloaddition |
| CC1=C=C[C@@H](O)[C@H]2C=CO[C@@H]12 | 34.0 | [4+2] cycloaddition |
| CC1=C=C[C@@H](O)[C@@H]2OC=C[C@H]12 | 36.3 | [4+2] cycloaddition |
| C=C=C(/C=C/O)C1C=COC1 | 45.4 | addition |
| CC#C/C=C/OC1C=CCO1 | 50.8 | addition |
| CC#C/C=C/OC1CC=CO1 | 51.5 | addition |
| CC#C/C=C(/O)C1C=CCO1 | 52.9 | addition |

N#CC/C=C/O.c1ccoc1

| product | barrier (kcal/mol) | kind |
|---|---|---|
| O/C=C/CC1=N[C@@H]2C=C[C@H]1O2 | 33.6 | [4+2] cycloaddition |
| N#C/C=C\[C@@H](O)[C@@H]1CC=CO1 | 40.7 | addition |
| N#C/C=C/[C@@H](O)[C@H]1C=COC1 | 42.7 | addition |
| N#CC/C=C/OC1C=COC1 | 49.7 | addition |

CS/C=C/O.c1ccoc1

| product | barrier (kcal/mol) | kind |
|---|---|---|
| CS[C@@H]1[C@@H](O)[C@H]2C=C[C@@H]1O2 | 29.0 | [4+2] cycloaddition |
| CS[C@@H](C=O)[C@@H]1C=COC1 | 33.5 | addition |
| CS[C@@H](C=O)[C@H]1CC=CO1 | 34.0 | addition |
| CS/C=C(/O)C1C=CCO1 | 52.7 | addition |